Lowest calculated barriers found (gas phase, electronic energies; relative to separate molecules; products apart, ions in contact; closed-shell steps only)

reactant: C[C@@]12C[C@@H](CO1)CS2
product: CC1=CC(CS)CO1
barrier: 51.3 ± 0.6 kcal/mol
reaction energy: +12.2 ± 0.6 kcal/mol

reactant: C[C@@]12C[C@@H](CO1)CS2
product: C=C1CC(CS)CO1
barrier: 55.7 ± 0.6 kcal/mol
reaction energy: +15.0 ± 0.6 kcal/mol

reactant: C[C@@]12C[C@@H](CO1)CS2
product: CC1=[O+]CC(C[S-])C1
barrier: 64.9 ± 0.6 kcal/mol
reaction energy: +60.0 ± 0.6 kcal/mol

reactant: C[C@@]12C[C@@H](CO1)CS2
product: CC1=CC(CO)CS1
barrier: 68.8 ± 0.8 kcal/mol
reaction energy: +6.0 ± 0.6 kcal/mol

reactant: C[C@@]12C[C@@H](CO1)CS2
product: C=C1CC(CO)CS1
barrier: 68.8 ± 0.6 kcal/mol
reaction energy: +8.7 ± 0.6 kcal/mol

reactant: C[C@@]12C[C@@H](CO1)CS2
product: CC(=O)CC1CSC1
barrier: 71.4 ± 2.1 kcal/mol
reaction energy: +10.1 ± 0.6 kcal/mol

reactant: CC1=CCCC(C)(O)O1
product: CC(=O)CCCC(C)=O
barrier: 35.7 ± 0.4 kcal/mol
reaction energy: -2.6 ± 0.4 kcal/mol

reactant: CC1=CCCC(C)(O)O1
product: CC(=O)CC/C=C(/C)O
barrier: 45.4 ± 0.4 kcal/mol
reaction energy: +4.2 ± 0.4 kcal/mol

reactant: CC1=CCCC(C)(O)O1
product: C=C(O)CCCC(C)=O
barrier: 59.6 ± 0.4 kcal/mol
reaction energy: +8.4 ± 0.4 kcal/mol

reactant: CC1=CCCC(C)(O)O1
product: C/C(O)=C/C/C=C(/C)O
barrier: 71.2 ± 0.4 kcal/mol
reaction energy: +18.9 ± 0.4 kcal/mol

reactant: CC1=CCCC(C)(O)O1
product: C=C1CCC=C(C)O1.O
barrier: 73.7 ± 0.4 kcal/mol
reaction energy: +21.6 ± 0.4 kcal/mol

reactant: CC1=CCCC(C)(O)O1
product: CC/C=C(/C)OC(C)=O
barrier: 87.0 ± 0.4 kcal/mol
reaction energy: +1.8 ± 0.4 kcal/mol

reactant: CC[C@@H]1S[C@@H](C)[C@@H]1N
product: C/C=C(\N)C(S)CC
barrier: 66.5 ± 2.1 kcal/mol
reaction energy: +0.2 ± 0.6 kcal/mol

reactant: CC1CN(C)C(C)(C)O1
product: C=C(C)OC(C)CNC
barrier: 69.5 ± 0.6 kcal/mol
reaction energy: +15.8 ± 0.6 kcal/mol

reactant: CC1CN(C)C(C)(C)O1
product: C=CCN(C)C(C)(C)O
barrier: 70.5 ± 0.6 kcal/mol
reaction energy: +13.6 ± 0.6 kcal/mol

reactant: CC1CN(C)C(C)(C)O1
product: C/C=C/N(C)C(C)(C)O
barrier: 82.8 ± 0.6 kcal/mol
reaction energy: +10.9 ± 0.6 kcal/mol

reactant: CC1CN(C)C(C)(C)O1
product: CC1COC(C)(C)N1C
barrier: 129.3 ± 0.7 kcal/mol
reaction energy: +1.0 ± 0.6 kcal/mol

reactant: C#CNC1=CN1.CC(C)CNN
product: C=C=[NH+]C1=CN1.CC(C)CN[NH-]
barrier: 42.2 ± 2.2 kcal/mol
reaction energy: +27.1 ± 2.2 kcal/mol

reactant: CC(=O)[C@@H]([SiH3])O[C@H](C)CN
product: CC(=O)COC(C)CN[SiH3]
barrier: 44.1 ± 0.7 kcal/mol
reaction energy: -13.2 ± 0.7 kcal/mol

reactant: CC(=O)[C@@H]([SiH3])O[C@H](C)CN
product: C/C(O)=C/[SiH3].CC(=O)CN
barrier: 58.5 ± 0.7 kcal/mol
reaction energy: +2.5 ± 0.7 kcal/mol

reactant: CC(=O)[C@@H]([SiH3])O[C@H](C)CN
product: C/C(O)=C(/[SiH3])OC(C)CN
barrier: 61.9 ± 0.7 kcal/mol
reaction energy: +8.1 ± 0.7 kcal/mol

reactant: CC(=O)[C@@H]([SiH3])O[C@H](C)CN
product: CC(=O)C[SiH2]OC(C)CN
barrier: 66.4 ± 0.7 kcal/mol
reaction energy: -47.0 ± 0.7 kcal/mol

reactant: CC(=O)[C@@H]([SiH3])O[C@H](C)CN
product: C=C(O)[C@@H]([SiH3])O[C@H](C)CN
barrier: 68.0 ± 0.7 kcal/mol
reaction energy: +9.9 ± 0.7 kcal/mol

reactant: CC(=O)[C@@H]([SiH3])O[C@H](C)CN
product: CC(=O)NCC(C)OC[SiH3]
barrier: 73.2 ± 0.7 kcal/mol
reaction energy: -14.5 ± 0.7 kcal/mol

reactant: CC(=O)[C@@H]([SiH3])O[C@H](C)CN
product: CC(=O)C(OC(C)C)[SiH2]N
barrier: 80.2 ± 0.7 kcal/mol
reaction energy: -32.1 ± 0.7 kcal/mol